Calculated reactions, lowest barriers found (electronic energies, gas phase; products apart; closed-shell steps only; from a machine-learned potential)

**CC(C)=C(C)OC(CN)OO**

| product | barrier (kcal/mol) | reaction energy (kcal/mol) | kind |
|---|---|---|---|
| CC(=O)C(C)(C)O.NCC=O | 46.2 ± 2.4 | -62.2 ± 0.8 |  |

* * *

**CO/N=C/C1CC(S)=C(Cl)O1**

| product | barrier (kcal/mol) | reaction energy (kcal/mol) | kind |
|---|---|---|---|
| CON[C@@H]1[C@@H]2CC(=S)[C@@]1(Cl)O2 | 43.5 ± 0.8 | +21.2 ± 0.8 |  |

* * *

**CC1=NNSC1C=C=O**

| product | barrier (kcal/mol) | reaction energy (kcal/mol) | kind |
|---|---|---|---|
| CC(/C=C/C#[O+])=N/N[S-] | 44.2 ± 2.1 | +15.3 ± 0.6 | ring opening |
| C=C=O.Cc1csnn1 | 51.6 ± 0.6 | -4.7 ± 0.6 | loss of ketene |
| CC1=NN2SC1C=C2O | 52.2 ± 0.6 | +15.1 ± 0.6 |  |
| CC1=N[NH2+]S/C1=C\[C][O-] | 55.9 ± 0.6 | +36.6 ± 0.6 | hydrogen shift |
| CC(N=N)C(=S)C=C=O | 61.2 ± 0.6 | +5.3 ± 0.6 |  |
| C/C(N=N)=C(/S)C=C=O | 67.4 ± 0.6 | +7.2 ± 0.6 |  |
| C[C@@]12N=NS[C@@H]1C=C2O | 71.5 ± 0.6 | +4.0 ± 0.7 |  |
| C=C1NNSC1C=C=O | 77.8 ± 0.7 | +11.9 ± 0.7 | [1,3] hydrogen shift |